Ring closure (ring of 4): 6 computed examples (gas phase, no zero-point energy; closed-shell steps only; machine-learned potential, ±3 kJ/mol)

barrier, reaction energy in kJ/mol
S=C1CSCC=N1 → C1SCC2N=C1S2: 217, +166
CC(=O)/C(=C/F)CO → CC1=C(CO)C(F)O1: 192, +94
CCC1(C#CC(O)=S)C=C1 → CCC1(C2=C=C(O)S2)C=C1: 217, +215
C=C(SC)/C(F)=C/ON → CSC1=C(F)C(ON)C1: 143, +17
C=C(CBr)C(=C)[SiH](C)S → C[SiH](S)C1=C(CBr)CC1: 173, +20
CCC1(C#CCCl)CCN1 → CCC12[C-]=C(CCl)[NH+]1CC2: 235, +209